Calculated relative energies of isomers, eV (gas phase, electronic energies; best shapes found)

isomer,energy
CC(C)C(C)N=C=O,0.00
CC(=O)/N=C/C(C)C,0.46 ± 0.02
CC1N=C(O)C1(C)C,0.93 ± 0.02
CC(C)C1(C)N=C1O,1.82 ± 0.02

isomer,energy
CCC(=S)NC/C(C)=N/O,0.00
CC/C(S)=N/C/C(C)=N/O,0.55 ± 0.03
CCC(=S)N1CC1(C)NO,1.44 ± 0.03

isomer,energy
C#CC(=S)C(=C)C#N,0.00
C=C1C(=N)C#CC1=S,2.23 ± 0.02
N=C1[C@@]23C[C@@]12C3=C=S,2.96 ± 0.02

isomer,energy
C#C/C(=C\C)C(=C)C,0.00
C#CC(C=C)=C(C)C,0.04 ± 0.01
C#CC1=C(C)CC1C,0.28 ± 0.01

isomer,energy
CC1(C)CCC(Cl)OC1,0.00
CC1(C)COC(CCl)C1,0.27 ± 0.03
CC(C)(CO)C/C=C/Cl,0.79 ± 0.03

isomer,energy
CC/P=C/C(C)C,0.00
CCC/C=P/CC,0.06 ± 0.02
CCC/C=P\CC,0.08 ± 0.02
CCP[C@H]1C[C@H]1C,0.33 ± 0.02

isomer,energy
CC[C@H](CF)[C@@H]1CS1,0.00
C/C=C(/CF)CCS,0.12 ± 0.02
CC/C(=C\CS)CF,0.17 ± 0.02

isomer,energy
CCSC(=N)CN,0.00
C[C@H]1S[C@@]1(N)CN,0.04 ± 0.02
CC(S)/C(N)=C/N,0.07 ± 0.02
CC(S)C(=N)CN,0.11 ± 0.02
CC(S)/C(N)=C\N,0.27 ± 0.02
CC(N)C(=S)CN,0.29 ± 0.02
C=CC(N)(S)CN,0.40 ± 0.02

isomer,energy
C[C@@]1(NS)C=C[C@H](Cl)C1,0.00
C/C(C/C=C\CCl)=N/S,0.46 ± 0.03
C/C(C/C=C\CCl)=[NH+]/[S-],0.57 ± 0.03
C=C(C/C=C/CCl)NS,0.69 ± 0.03
C[C@]1(NS)C[C@H]1/C=C/Cl,1.09 ± 0.03
C[C@]1([NH2+][S-])C[C@H]1/C=C/Cl,1.64 ± 0.03

isomer,energy
CCC1NC(=O)OC1=S,0.00
CCC(N=C=O)C(=O)S,0.33 ± 0.03
CC[C@H]1N2C(=O)O[C@@]12S,2.18 ± 0.03